Calculated reactions, lowest barriers found (gas phase, no zero-point energy; reactants and products apart; closed-shell steps only; ±0.03 eV)

reactant: C=C(F)C1(C)CSC2=C1C2=O
product: C[C@]12CSC3=C(O)[C@@]31C=C2F
barrier: 3.67 eV
reaction energy: 1.23 eV

reactant: C=C(F)C1(C)CSC2=C1C2=O
product: C#CF.CC1=C2C(=O)C2SC1
barrier: 4.26 eV
reaction energy: 2.82 eV

reactant: C#C/N=C\C.NOc1nc(=O)oo1
product: C#CN(C=C)C1(ON)NC(=O)OO1
barrier: 1.82 eV
reaction energy: -0.37 eV

reactant: C#C/N=C\C.NOc1nc(=O)oo1
product: C[C@H]1N=C=CO[C@@]12N=C(ON)OO2
barrier: 2.44 eV
reaction energy: 0.78 eV

reactant: C#C/N=C\C.NOc1nc(=O)oo1
product: C/C=N\C1=CC2(ON)N=C(OO2)O1
barrier: 2.47 eV
reaction energy: 1.71 eV

reactant: C=NC(=S)C(=O)OC
product: COC(=O)C1=NCS1
barrier: 0.95 eV
reaction energy: -0.12 eV

reactant: C=NC(=S)C(=O)OC
product: C#[N+]/C(S)=C(\[O-])OC
barrier: 2.14 eV
reaction energy: 1.14 eV

reactant: C=NC(=S)C(=O)OC
product: C=NC(S)=C=O.C=O
barrier: 2.69 eV
reaction energy: 1.54 eV